Easiest reactions found, calculated (gas phase, electronic energies; reactants and products apart; closed-shell steps only)

C=CO.CC(=O)OCCO
* CC(O)(CC=O)OCCO, Ea = 26.1 ± 0.4 kcal/mol   energy change -4.4 ± 0.4 kcal/mol  (addition)
* CC(=O)OCCOC(C)O, Ea = 38.8 ± 0.4 kcal/mol   energy change -22.5 ± 0.4 kcal/mol  (addition)
* C=C(OCCO)OC(C)O, Ea = 43.9 ± 0.4 kcal/mol   energy change +5.6 ± 0.4 kcal/mol  (addition)
* C[C@]1(OCCO)OC[C@H]1O, Ea = 69.2 ± 0.4 kcal/mol   energy change +12.5 ± 0.4 kcal/mol  ([2+2] cycloaddition)
* C.C=COC(=O)OCCO, Ea = 81.2 ± 0.4 kcal/mol   energy change -0.8 ± 0.4 kcal/mol

C=CO.COC(=O)CP(C)C
* COC(O)(CC=O)CP(C)C, Ea = 24.4 ± 0.8 kcal/mol   energy change -5.1 ± 0.8 kcal/mol  (addition)
* CO/C(=C/P(C)C)OC(C)O, Ea = 42.9 ± 0.8 kcal/mol   energy change +4.7 ± 0.8 kcal/mol  (addition)
* COCC(O)C(=O)CP(C)C, Ea = 59.6 ± 0.8 kcal/mol   energy change -3.8 ± 0.8 kcal/mol
* CO/C(=C/P(C)C)OCCO, Ea = 60.7 ± 0.8 kcal/mol   energy change +11.2 ± 0.8 kcal/mol  (addition)
* COC(CP(C)C)OCC=O, Ea = 68.5 ± 0.8 kcal/mol   energy change +9.9 ± 0.8 kcal/mol  (addition)
* C=COC(=O)OC.CP(C)C, Ea = 85.0 ± 0.8 kcal/mol   energy change -1.0 ± 0.8 kcal/mol

C=CO.COC(=O)CO
* COC(O)(CO)CC=O, Ea = 22.0 ± 0.4 kcal/mol   energy change -7.6 ± 0.4 kcal/mol  (addition)
* C=COC(O)(CO)OC, Ea = 36.8 ± 0.4 kcal/mol   energy change +2.4 ± 0.4 kcal/mol  (addition)
* C=COC(=O)CO.CO, Ea = 45.0 ± 0.4 kcal/mol   energy change +5.7 ± 0.4 kcal/mol
* COC(=O)COC(C)O, Ea = 48.3 ± 0.4 kcal/mol   energy change -21.8 ± 0.4 kcal/mol  (addition)
* CO/C(=C\O)OCCO, Ea = 55.4 ± 0.4 kcal/mol   energy change +16.8 ± 0.4 kcal/mol  (addition)
* COCC(O)C(=O)CO, Ea = 57.0 ± 0.4 kcal/mol   energy change -3.3 ± 0.4 kcal/mol
* C=C(O)C(O)(CO)OC, Ea = 80.0 ± 0.4 kcal/mol   energy change +1.5 ± 0.4 kcal/mol  (addition)

C=CO.CC(=O)OCC1CO1
* C[C@](O)(CC=O)OC[C@H]1CO1, Ea = 26.2 ± 0.4 kcal/mol   energy change -7.7 ± 0.4 kcal/mol  (addition)
* C[C@](O)(CC=O)OC[C@@H]1CO1, Ea = 27.4 ± 0.4 kcal/mol   energy change -8.6 ± 0.4 kcal/mol  (addition)
* C=C(OCCO)OCC1CO1, Ea = 59.1 ± 0.4 kcal/mol   energy change +19.0 ± 0.4 kcal/mol  (addition)
* C[C@H](OCC=O)OC[C@H]1CO1, Ea = 68.5 ± 0.5 kcal/mol   energy change +9.7 ± 0.4 kcal/mol  (addition)
* C[C@H](OCC=O)OC[C@@H]1CO1, Ea = 68.8 ± 0.5 kcal/mol   energy change +8.1 ± 0.4 kcal/mol  (addition)

C=CO.CC(=O)OCN(C)C
* CN(C)COC(C)(O)CC=O, Ea = 28.0 ± 0.8 kcal/mol   energy change -2.1 ± 0.8 kcal/mol  (addition)
* C=COC(C)=O.CN(C)CO, Ea = 42.5 ± 0.8 kcal/mol   energy change +4.4 ± 0.8 kcal/mol
* C=C(OCCO)OCN(C)C, Ea = 53.9 ± 0.8 kcal/mol   energy change +13.2 ± 0.8 kcal/mol  (addition)
* CC(O)CC(=O)OCN(C)C, Ea = 76.3 ± 0.8 kcal/mol   energy change -22.8 ± 0.8 kcal/mol

CC(=O)OCCCl.O
* CC(O)(O)OCCCl, Ea = 42.0 ± 0.6 kcal/mol   energy change +3.0 ± 0.6 kcal/mol  (addition)
* CC(=O)O.OCCCl, Ea = 43.0 ± 0.6 kcal/mol   energy change +1.5 ± 0.6 kcal/mol

CC(=O)OCC(F)F.O
* CC(O)(O)OCC(F)F, Ea = 42.5 ± 0.7 kcal/mol   energy change +3.3 ± 0.6 kcal/mol  (addition)
* CC(=O)O.OCC(F)F, Ea = 42.8 ± 0.6 kcal/mol   energy change +1.3 ± 0.6 kcal/mol
* C.O=C(O)OCC(F)F, Ea = 84.6 ± 0.6 kcal/mol   energy change -3.0 ± 0.6 kcal/mol

COCCC(=O)OC.O
* COCCC(O)(O)OC, Ea = 44.8 ± 0.4 kcal/mol   energy change +2.3 ± 0.4 kcal/mol  (addition)
* CO.COCCC(=O)O, Ea = 48.5 ± 0.4 kcal/mol   energy change +4.3 ± 0.4 kcal/mol
* CCOC.COC(=O)O, Ea = 85.6 ± 0.4 kcal/mol   energy change -2.0 ± 0.4 kcal/mol

COC(=O)Cc1cccs1.O
* CO.O=C(O)Cc1cccs1, Ea = 48.0 ± 0.8 kcal/mol   energy change +4.8 ± 0.8 kcal/mol
* COC(=O)CC1(O)CC=CS1, Ea = 62.9 ± 0.8 kcal/mol   energy change +2.1 ± 0.8 kcal/mol  (addition)
* COC(=O)CC1=CC(O)CS1, Ea = 63.8 ± 0.8 kcal/mol   energy change +5.1 ± 0.8 kcal/mol  (addition)
* COC(=O)CC1=CCC(O)S1, Ea = 65.9 ± 0.8 kcal/mol   energy change +3.7 ± 0.8 kcal/mol  (addition)
* COC(=O)O.Cc1cccs1, Ea = 81.0 ± 0.8 kcal/mol   energy change -3.7 ± 0.8 kcal/mol

CCCOC(C)=O.O
* CCCOC(C)(O)O, Ea = 43.3 ± 0.3 kcal/mol   energy change +4.0 ± 0.3 kcal/mol  (addition)
* CC(=O)O.CCCO, Ea = 48.1 ± 0.3 kcal/mol   energy change +4.0 ± 0.3 kcal/mol

CCC(=O)OC.O
* CCC(O)(O)OC, Ea = 43.0 ± 0.3 kcal/mol   energy change +4.2 ± 0.3 kcal/mol  (addition)
* CCC(=O)O.CO, Ea = 44.8 ± 0.3 kcal/mol   energy change +4.1 ± 0.3 kcal/mol
* CC.COC(=O)O, Ea = 85.4 ± 0.3 kcal/mol   energy change -1.5 ± 0.3 kcal/mol

CC(=O)Nc1ccc(C)o1
* C=C(O)Nc1ccc(C)o1, Ea = 70.5 ± 0.7 kcal/mol   energy change +24.8 ± 0.7 kcal/mol  ([1,3] hydrogen shift)
* CC(=O)N1[C@H]2C=C(C)O[C@H]21, Ea = 74.1 ± 0.7 kcal/mol   energy change +34.8 ± 0.7 kcal/mol
* C=C=C/C=C(\O)NC(C)=O, Ea = 74.5 ± 0.7 kcal/mol   energy change +32.4 ± 0.7 kcal/mol
* CC(=O)/N=C1/CC=C(C)O1, Ea = 80.4 ± 0.7 kcal/mol   energy change +10.7 ± 0.7 kcal/mol  ([1,3] hydrogen shift)
* CC(=O)C=C=CNC(C)=O, Ea = 83.5 ± 0.7 kcal/mol   energy change +27.4 ± 0.7 kcal/mol
* C.Cc1ccc(N=C=O)o1, Ea = 84.9 ± 0.7 kcal/mol   energy change +15.2 ± 0.7 kcal/mol  (loss of methane)